Isomers by computed energy, eV (gas phase, no zero-point energy; best shapes found; from a machine-learned potential, ±0.03 eV)

CC1=CN=C(C)C(C)(Br)C1  0.00
CC1=C(C)N=CC(C)(Br)C1  0.11
CC1=C[C@@](C)(Br)[C@@H](C)N=C1  0.14
C=C1C=N[C@@H](C)[C@](C)(Br)C1  0.19
C=C1NC=C(C)CC1(C)Br  0.20
C=C1N=C[C@@H](C)C[C@@]1(C)Br  0.29
C[C@@H]1C=N[C@@]2(C)C[C@@]2(Br)C1  0.70

O=C1CSC1Cl  0.00
O=CC1(Cl)CS1  0.22
C=C(Cl)OC=S  0.64
Cl[C@@]12CS[C@@H]1O2  1.21

CN/C=N\C(=O)CCS  0.00
C/N=C\N=C(/O)CCS  0.70
CO/C(CCS)=N\C=N  1.03

C/C=C/N=C(C)C  0.00
C=C/C=N/C(C)C  0.10
C=C=CNC(C)C  1.01
CC(C)N1C=CC1  1.05